Calculated reactions, lowest barriers found (gas phase, electronic energies; products apart; from a machine-learned potential)

reaction, reaction energy, barrier (kJ/mol)
C/C=C(/C)C(C)=S>>C=C/C(C)=C(/C)S,6 ± 2,113 ± 2
C/C=C(/C)C(C)=S>>CC1=C(C)C(C)S1,-10 ± 2,134 ± 2
C/C=C(/C)C(C)=S>>C=C(S)/C(C)=C\C,13 ± 2,238 ± 2
C/C=C(/C)C(C)=S>>CC1=C(C)SCC1,-72 ± 2,250 ± 2
C/C=C(/C)C(C)=S>>CC/C(C)=C1\CS1,35 ± 2,266 ± 9
C=CCC(C=C)SC=C>>C=CC/C=C/CCC=S,-12 ± 3,124 ± 3
C=CCC(C=C)SC=C>>C=C=S.C=CC/C=C/C,85 ± 3,185 ± 3
C=CCC(C=C)SC=C>>C=C/C=C\C=C.CC=S,54 ± 3,189 ± 3
C=CCC(C=C)SC=C>>C=C=C.C=CS/C=C/C,140 ± 3,292 ± 3
CCC1(F)NCC1=S>>CCC1=NCC1=S.F,40 ± 2,177 ± 2
CCC1(F)NCC1=S>>C=C.FC1=C(S)CN1,156 ± 2,245 ± 2
CP1CC2=COC1O2>>CP1C[C@H]2[C]O[C@@H]1O2,-12 ± 2,101 ± 2